Easiest reactions found, calculated (electronic energies, gas phase; machine-learned potential)

# O[C@@H]1C=C[C@@H]1S

| product | barrier (kcal/mol) | reaction energy (kcal/mol) |
|---|---|---|
| O/C=C/C=C\S | 29.4 ± 0.5 | -12.7 ± 0.4 |
| O[C@@H]1C[C@@H]2S[C@H]12 | 54.3 ± 0.5 | -5.7 ± 0.4 |
| C=CC(O)C=S | 67.7 ± 0.4 | -6.8 ± 0.4 |
| O[C@@H]1[C@@H]2[C@H](S)[C@H]12 | 71.6 ± 2.0 | 17.2 ± 0.4 |
| S[C@H]1C[C@H]2O[C@@H]12 | 77.7 ± 0.4 | 11.4 ± 0.4 |
| C=CC(S)C=O | 78.9 ± 0.4 | -13.7 ± 0.4 |